Isomers, calculated energies in eV (gas phase, electronic energies; best shapes found; machine-learned potential, ±0.02 eV)

O=C(F)C(=O)CO < O=C(F)C1(O)CO1 < O=C1COC1(O)F < OC1=COC1(O)F
0.00, 0.63, 0.73, 1.59

C[C@]1(Cl)C[C@@H](CS)CN1 < C[C@]1(C[C@@](C)(N)Cl)CS1 < C[C@]1(C[C@](C)(N)Cl)CS1 < C=C(CS)CC(C)(N)Cl
0.00, 0.31, 0.33, 0.53

C[C@H]1C[C@H](Cl)O[C@H]1C < C[C@H]1C[C@@H](Cl)O[C@H]1C < C[C@@H](/C=C/Cl)[C@H](C)O < C[C@@H]1[C@H](C)O[C@H]1CCl
0.00, 0.06, 0.65, 0.87

COC(O)C(C)=C=O < COC#CC(O)OC < CO/C=C1/OC1OC
0.00, 1.94, 1.98